Easiest reactions found, calculated (electronic energies, gas phase; reactants and products apart; closed-shell steps only)

Reactions of CS/C(Cl)=C\O.NC(N)=C(F)Cl
1. CS[C@](Cl)(C=O)C(N)(N)[C@@H](F)Cl; barrier 53 ± 4 kJ/mol   reaction energy -96 ± 4 kJ/mol  (addition)
2. CS/C(Cl)=C\OC(N)(N)C(F)Cl; barrier 95 ± 4 kJ/mol   reaction energy -67 ± 4 kJ/mol  (addition)
3. CS[C@]1(Cl)[C@H](O)[C@](F)(Cl)C1(N)N; barrier 96 ± 4 kJ/mol   reaction energy -93 ± 4 kJ/mol  ([2+2] cycloaddition)
4. CS[C@]1(Cl)[C@H](O)[C@@]1(Cl)C(=N)N.F; barrier 221 ± 9 kJ/mol   reaction energy -35 ± 4 kJ/mol
5. CS/C(Cl)=C\OC(F)(Cl)C(N)N; barrier 253 ± 4 kJ/mol   reaction energy -70 ± 4 kJ/mol  (addition)


Reactions of C/N=C(\CO)CC(C)(C)C
1. CN/C(=C\C(C)(C)C)CO; barrier 272 ± 3 kJ/mol   reaction energy 14 ± 3 kJ/mol  ([1,3] hydrogen shift)
2. C.CC(C)(C)CC(=N)C=O; barrier 376 ± 9 kJ/mol   reaction energy -5 ± 3 kJ/mol  (loss of methane)
3. C/N=C(/C)CO.C=C(C)C; barrier 429 ± 3 kJ/mol   reaction energy 91 ± 3 kJ/mol


Reactions of C=C1CNC1=C.N#C/N=C\CCl
1. N#CN1CC2=C(CN2)CC1CCl; barrier 95 ± 4 kJ/mol   reaction energy -129 ± 4 kJ/mol  ([4+2] cycloaddition)
2. ClC/C=N\C1=NCC2=C(C1)NC2; barrier 118 ± 4 kJ/mol   reaction energy -99 ± 4 kJ/mol  ([4+2] cycloaddition)
3. C=C1NCC1(C)N(C#N)/C=C/Cl; barrier 129 ± 4 kJ/mol   reaction energy -92 ± 4 kJ/mol  (addition)
4. C=C1CN[C@]12CN=C=N[C@H]2CCl; barrier 146 ± 4 kJ/mol   reaction energy 7 ± 4 kJ/mol  ([4+2] cycloaddition)
5. C=C1CN(C(=N)/N=C\CCl)C1=C; barrier 225 ± 4 kJ/mol   reaction energy -97 ± 4 kJ/mol  (addition)